Computed barriers and reaction energies (gas phase, no zero-point energy; ±0.7 kcal/mol)

reactant: C[C@@:1]12CCC1=N[C@:2]2(Cl)CN
product: C[C:1]1=C(/N=[C:2](/Cl)CN)CC1
bonds: broken C1-C2
barrier: 21.5 kcal/mol
reaction energy: -25.7 kcal/mol

reactant: C[C@:1]12[C@@](Cl)(CN)N=[C:4]1[CH2:3][CH2:2]2
product: C[C:1](C(Cl)(CN)N=[C:4]=[CH2:3])=[CH2:2]
bonds: broken C1-C4, C2-C3
barrier: 33.5 kcal/mol
reaction energy: -20.2 kcal/mol

reactant: C[C@@:1]12CC[C:2]1=[N:3][C@:4]2(Cl)CN
product: C/[C:1](CC[C:2]#[N:3])=[C:4](\Cl)CN
bonds: broken C1-C2, N3-C4
barrier: 45.7 kcal/mol
reaction energy: -50.1 kcal/mol

reactant: C[C@@]12CC[C:1]1=[N:2][C@]2(Cl)C[NH2:3]
product: C[C@@]12CC[C@@:1]13[NH:2][C@]2(Cl)C[NH:3]3
bonds: broken N3-H4; formed C1-N3, N2-H4
barrier: 58.3 kcal/mol
reaction energy: 23.5 kcal/mol